Computed activation energies (gas phase, electronic energies; relative to separate molecules; ±0.8 kcal/mol)

C/[N:4]=C1\CC[NH:5]1.Cl[CH:2](N=[CH2:1])[F:3] → C[N:4](C1=[N:5]CC1)[CH2:1]/N=[CH:2]/Cl.[FH:3] (exchange): broken C2–F3, N5–H6; formed C1–N4, F3–H6; barrier 10.7 kcal/mol

C1C/[C:4](=N\[CH3:3])N1.FC(Cl)[N:2]=[CH2:1] → F[C@H](Cl)[NH:2][CH2:1][C@:4]1(N=[CH2:3])CCN1 (addition): broken C3–H5; formed C1–C4, N2–H5; barrier 36.1 kcal/mol

C/[N:3]=C1\C[CH2:4][NH:5]1.FC(Cl)[N:2]=[CH2:1] → C[N:3]1C(=[NH:5])C[CH2:4][N:2](C(F)Cl)[CH2:1]1 (two become one): broken C4–N5; formed C1–N3, N2–C4; barrier 59.2 kcal/mol

* * *

F[Si@H:1]1S[C@@H]1Cl.NO[C:2](N)=[C:3]=S → NO[C@:2](N)([Si@:1]1(F)S[C@@H]1Cl)[CH:3]=S (addition): broken Si1–H4; formed Si1–C2, H4–C3; barrier 9.8 kcal/mol